Calculated barriers (gas phase, electronic energies; relative to separate molecules; closed-shell steps only)

From CO[C@H](CO)[C@H](O)CN
1. COC(CO)[C-](O)C[NH3+]; barrier 298 ± 3 kJ/mol  ([1,3] hydrogen shift)
2. CO/C(=C/CN)CO.O; barrier 306 ± 3 kJ/mol  (loss of water)
3. CO[C@@H]1COC[C@H]1O.N; barrier 353 ± 3 kJ/mol  (loss of ammonia)

* * *

From C/C=C/C(C)C#CCl
1. C=C[C@H]1/C(=C/Cl)[C@@H]1C; barrier 220 ± 2 kJ/mol
2. C=C[C@H]1/C(=C/Cl)[C@H]1C; barrier 224 ± 2 kJ/mol
3. C#CC.CC=C=CCl; barrier 274 ± 2 kJ/mol

* * *

From O=C=C1CC(O)CCN1
1. OC1CC=NCC1.[C-]#[O+]; barrier 308 ± 3 kJ/mol  (loss of carbon monoxide)
2. O=[C-]C1=CC(O)CC[NH2+]1; barrier 317 ± 3 kJ/mol  (hydrogen shift)
3. O.O=C=C1CC=CCN1; barrier 321 ± 3 kJ/mol  (loss of water)
4. N=CCC(O)CC=C=O; barrier 363 ± 9 kJ/mol
5. CC(=C=O)NCCC=O; barrier 377 ± 3 kJ/mol
6. CCNC(=C=O)CC=O; barrier 384 ± 3 kJ/mol
7. C=NC(=C=O)CC(C)O; barrier 486 ± 3 kJ/mol

* * *

From O=CC1=CCP1
1. C=CC(=P)C=O; barrier 106 ± 2 kJ/mol  (ring opening)
2. O=C[C@H]1[C@@H]2CP12; barrier 226 ± 9 kJ/mol
3. [OH+]=CC1=CC[P-]1; barrier 230 ± 2 kJ/mol  ([1,4] hydrogen shift)
4. O=CC1=PCC1; barrier 295 ± 2 kJ/mol  ([1,3] hydrogen shift)
5. O/C=C1\C=CP1; barrier 321 ± 2 kJ/mol  ([1,5] hydrogen shift)
6. O=CC1=P2=C1C2.[H][H]; barrier 345 ± 2 kJ/mol  (loss of hydrogen)

* * *

From CON(CCN)C(C)=C(C)C
1. C/C(=N\CCN)C(C)C.C=O; barrier 108 ± 3 kJ/mol  (loss of formaldehyde)
2. C/C(=N/CCN)C(C)C.C=O; barrier 146 ± 3 kJ/mol  (loss of formaldehyde)

* * *

From O=C1COPO1.O=C1[C@H]2S[C@@]12F
1. O=C/C(F)=C\SP1OCC(=O)O1; barrier 97 ± 4 kJ/mol
2. O=C[C@H]1S[C@@]1(F)C(=O)COP=O; barrier 106 ± 4 kJ/mol

* * *

From C=NC(OC)/C(C)=C\C
1. C=N/C=C(/C)CC.C=O; barrier 215 ± 3 kJ/mol  (loss of formaldehyde)
2. C=C1[C@H](C)CN[C@@H]1OC; barrier 282 ± 3 kJ/mol
3. C=C/C(C)=C\N=C.CO; barrier 288 ± 3 kJ/mol  (loss of methanol)

* * *

From C/C=C(/C)OC(=C=N)C=O
1. C/C=C(/C)O/C(C#N)=C/O; barrier 111 ± 3 kJ/mol  ([1,5] hydrogen shift)
2. C=C1OC(=C=N)[C@H](O)[C@H]1C; barrier 201 ± 3 kJ/mol
3. C=CC1(C)OCC(=C=N)O1; barrier 217 ± 3 kJ/mol